Computed reactions and their energies (gas phase, electronic energies; products apart; closed-shell steps only; machine-learned potential)

**CC(C)(C)CC(CN)CC(=O)O**

| product | reaction energy (kcal/mol) | kind |
|---|---|---|
| CC(CN)CC(C)(C)C.O=C=O | -3.3 ± 0.8 | loss of carbon dioxide |

**CC(CN)N(C)C**

| product | reaction energy (kcal/mol) | kind |
|---|---|---|
| C=CCN.CNC | 21.4 ± 0.5 | loss of dimethylamine |
| C/C=C/N.CNC | 15.3 ± 0.5 | loss of dimethylamine |
| C=C(C)N(C)C.N | 7.7 ± 0.5 | loss of ammonia |
| C=CN(C)C.CN | 20.2 ± 0.5 | loss of methylamine |
| CC(N)CN(C)C | -3.4 ± 0.5 |  |
| C.CN1CC1CN | 23.7 ± 0.5 | loss of methane |
| C=N.CCN(C)C | 21.9 ± 0.5 |  |

**NCCCB(O)O**

| product | reaction energy (kcal/mol) | kind |
|---|---|---|
| C=CCN.OBO | 32.9 ± 0.5 |  |
| CCCN.O=BO | 23.9 ± 0.5 |  |
| C=CCB(O)O.N | 11.5 ± 0.5 | loss of ammonia |

**C=C(C)C(CN)CC(C)C**

| product | reaction energy (kcal/mol) | kind |
|---|---|---|
| C=C(C)C(=C)CC(C)C.N | 10.8 ± 0.7 | loss of ammonia |
| C=C(C)CCC(C)C.C=N | 23.4 ± 0.7 |  |
| C[C@H]1CC(C)(C)C[C@H]1CN | -13.4 ± 0.7 |  |

**NCCCCF**

| product | reaction energy (kcal/mol) | kind |
|---|---|---|
| C=CCCN.F | 12.7 ± 0.4 | loss of hydrogen fluoride |
| C=CCCF.N | 14.9 ± 0.4 | loss of ammonia |
| C=CCF.CN | 26.8 ± 0.4 | loss of methylamine |
| CCCC=N.F | 5.7 ± 0.4 | loss of hydrogen fluoride |
| C=CCN.CF | 27.1 ± 0.4 | loss of fluoromethane |
| C=C.NCCF | 25.4 ± 0.4 | loss of ethylene |
| N=CCCCF.[H][H] | 29.0 ± 0.4 | loss of hydrogen |
| C=N.CCCF | 21.2 ± 0.4 |  |

**CSC(CN)COc1ccccc1**

| product | reaction energy (kcal/mol) | kind |
|---|---|---|
| C=C(COc1ccccc1)SC.N | 15.6 ± 0.9 | loss of ammonia |
| C=N.CSCCOc1ccccc1 | 23.6 ± 0.9 |  |
| CS[C@H]1CN[C@@H]2C=CC=C[C@H]2OC1 | 26.8 ± 0.9 |  |

**NCC(C=O)CCO**

| product | reaction energy (kcal/mol) | kind |
|---|---|---|
| NC[C@H]1CCO[C@H]1O | -8.2 ± 0.6 |  |
| C=C(C=O)CCO.N | 9.4 ± 0.6 | loss of ammonia |
| C=O.NC/C=C/CO | 31.7 ± 0.6 | loss of formaldehyde |
| NCCCCOC=O | -11.6 ± 0.6 |  |
| C=O.CC(C=O)CN | 17.9 ± 0.6 | loss of formaldehyde |
| C=N.O=CCCCO | 21.4 ± 0.6 |  |
| C[C@H](O)[C@H](C=O)CN | -7.2 ± 0.6 |  |

**NCC(CC1CC1)C(=O)O**

| product | reaction energy (kcal/mol) | kind |
|---|---|---|
| C=N.OC(O)=CCC1CC1 | 49.7 ± 0.7 |  |
| NCCCC1CC1.O=C=O | -2.6 ± 0.7 | loss of carbon dioxide |
| NCC(CC1CC1)=C(O)O | 20.2 ± 0.7 | [1,3] hydrogen shift |
| C=C1CC1.NCC=C(O)O | 55.2 ± 0.7 |  |
| NCC(=C=O)CC1CC1.O | 38.2 ± 0.7 | loss of water |
| C=N.O=C(O)CCC1CC1 | 22.6 ± 0.7 |  |